Calculated start, saddle point and product (gas phase, electronic energies; machine-learned potential, ±0.7 kcal/mol)

NOC1=NC(N)CC1 → N.NOC1=CCC=N1 (loss of ammonia)

17
reactant, positions in Å
N -1.2 2.6 1.3
O -1.6 1.6 0.3
C -0.8 0.6 0.2
N 0.3 0.5 0.8
C 1.0 -0.8 0.3
N 2.0 -0.3 -0.7
C -0.1 -1.6 -0.4
C -1.1 -0.5 -0.8
H -0.6 2.1 1.9
H -0.6 3.2 0.7
H 1.4 -1.3 1.1
H 2.6 -1.1 -0.9
H 2.6 0.4 -0.3
H 0.3 -2.1 -1.3
H -0.5 -2.3 0.3
H -2.2 -0.8 -0.7
H -1.0 -0.1 -1.8

17
transition state, 51.7 kcal/mol above the reactant
N -1.2 2.5 1.3
O -1.7 1.5 0.4
C -0.8 0.5 0.2
N 0.3 0.4 1.0
C 0.9 -0.8 0.4
N 1.5 -0.2 -0.9
C -0.2 -1.7 -0.2
C -1.0 -0.5 -0.8
H -0.6 2.0 2.0
H -0.6 3.1 0.8
H 1.7 -1.3 1.0
H 2.1 -0.9 -1.5
H 2.1 0.6 -0.7
H 0.2 -2.4 -0.9
H -0.7 -2.2 0.6
H -2.0 -0.6 -1.3
H 0.5 -0.1 -1.4

17
product, 21.8 kcal/mol relative to the reactant
N -0.8 2.7 0.7
O -1.7 1.6 0.5
C -1.0 0.4 0.5
N 0.0 0.1 1.4
C 0.4 -1.1 1.2
N 1.9 -0.1 -1.5
C -0.4 -1.8 0.2
C -1.4 -0.7 -0.3
H -0.2 2.4 1.5
H -0.2 2.7 -0.1
H 1.2 -1.5 1.8
H 2.6 0.2 -2.1
H 1.9 0.4 -0.7
H 0.2 -2.2 -0.6
H -1.0 -2.7 0.6
H -2.1 -0.8 -1.0
H 1.0 0.2 -2.0

Changing bonds at start, saddle and product (Å; atoms numbered as listed): C5–N6 1.46, 1.54, 3.28; C8–H17 1.09, 1.68, 3.08; N6–H17 3.21, 1.17, 1.01


CC(F)(CC#N)OP(F)Br → CC(=O)CC#N.FP(F)Br

15
reactant, positions in Å
C -0.6 1.4 0.1
C 0.1 0.0 0.2
F 0.6 -0.2 1.5
C 1.2 -0.2 -0.8
C 2.3 0.8 -0.7
N 3.1 1.6 -0.6
O -0.9 -1.0 -0.1
P -2.0 -1.4 1.0
F -3.1 -1.8 -0.0
Br -1.3 -3.4 1.6
H -1.3 1.4 0.9
H -1.0 1.5 -0.8
H 0.2 2.1 0.4
H 0.8 -0.2 -1.8
H 1.6 -1.2 -0.6

15
transition state, 45.0 kcal/mol above the reactant
C -0.4 1.4 0.2
C -0.1 0.0 -0.2
F -0.1 -0.7 1.8
C 1.2 -0.3 -0.8
C 2.1 0.8 -1.0
N 2.8 1.7 -1.2
O -1.0 -0.9 -0.4
P -1.9 -1.2 1.2
F -3.1 -1.7 0.2
Br -1.1 -3.3 1.5
H -1.4 1.5 0.7
H -0.4 2.0 -0.7
H 0.4 1.8 0.8
H 1.0 -0.8 -1.8
H 1.7 -1.0 -0.2

15
product, 0.7 kcal/mol relative to the reactant
C -0.0 1.3 0.1
C 0.1 0.0 -0.6
F -1.7 -0.3 2.4
C 1.5 -0.4 -1.1
C 2.3 0.7 -1.7
N 2.9 1.6 -2.1
O -0.8 -0.7 -0.8
P -2.7 -1.5 2.5
F -3.5 -1.1 1.2
Br -1.5 -3.2 1.8
H -0.9 1.4 0.6
H 0.1 2.1 -0.7
H 0.8 1.5 0.8
H 1.3 -1.2 -1.9
H 2.0 -0.9 -0.3

Changing bonds at start, saddle and product (Å; atoms numbered as listed): C2–F3 1.38, 2.13, 3.51; O7–P8 1.63, 1.85, 3.84; F3–P8 2.87, 1.92, 1.57


O=C1CCC(c2ccco2)N1 → O=C1CC/C(=C2/C=CCO2)N1 ([1,5] hydrogen shift)

20
reactant, positions in Å
O 2.9 -1.8 -1.4
C 2.2 -0.9 -1.0
N 1.1 -1.1 -0.1
C 0.6 0.1 0.4
C 1.0 1.1 -0.6
C 2.3 0.6 -1.2
C -0.9 -0.0 0.6
C -1.9 -0.9 0.2
C -3.1 -0.4 0.7
C -2.8 0.7 1.4
O -1.5 0.9 1.4
H 1.0 -2.0 0.4
H 1.0 0.4 1.4
H 1.1 2.1 -0.2
H 0.2 1.1 -1.4
H 2.4 0.8 -2.3
H 3.1 0.9 -0.6
H -1.7 -1.7 -0.5
H -4.1 -0.8 0.6
H -3.4 1.4 2.0

20
transition state, 82.1 kcal/mol above the reactant
O 3.1 -1.6 -0.6
C 2.3 -0.8 -0.6
N 0.9 -1.1 -0.3
C 0.1 0.0 -0.2
C 1.0 1.3 -0.3
C 2.4 0.7 -0.7
C -1.3 0.0 -0.7
C -2.0 -1.1 -0.3
C -2.6 -0.7 0.9
C -2.2 0.6 1.2
O -1.8 1.1 -0.1
H 0.6 -2.0 -0.2
H -0.6 0.2 1.2
H 1.1 1.8 0.6
H 0.6 2.0 -1.0
H 2.6 0.9 -1.8
H 3.2 1.1 -0.2
H -2.0 -2.1 -0.7
H -3.2 -1.3 1.6
H -2.6 1.3 1.9

20
product, 12.6 kcal/mol relative to the reactant
O 2.9 -1.6 -2.1
C 2.2 -0.8 -1.5
N 1.0 -1.1 -0.9
C 0.4 -0.0 -0.4
C 1.1 1.2 -0.7
C 2.4 0.6 -1.3
C -0.7 -0.1 0.4
C -1.6 -1.2 0.8
C -2.6 -0.7 1.6
C -2.4 0.7 1.7
O -1.3 1.1 0.9
H 0.6 -2.1 -0.9
H -2.3 1.1 2.7
H 1.3 1.8 0.2
H 0.6 1.8 -1.4
H 2.7 1.1 -2.3
H 3.3 0.7 -0.6
H -1.4 -2.2 0.5
H -3.4 -1.3 2.0
H -3.3 1.3 1.3

Changing bonds at start, saddle and product (Å; atoms numbered as listed): C4–H13 1.10, 1.54, 4.21; C10–H13 3.85, 1.60, 1.09